Computed reactant, transition state and product (gas phase, electronic energies; ±0.6 kcal/mol)

COCNOC(N)S → COCNO.NC=S

Start (Å)
C -2.52 1.17 0.20
O -1.14 0.92 0.28
C -0.85 0.01 1.34
N 0.53 -0.34 1.42
O 0.94 -1.09 0.28
C 1.35 -0.28 -0.84
N 1.61 -1.15 -1.94
S 2.79 0.74 -0.42
H -2.90 1.63 1.12
H -3.08 0.25 0.01
H -2.68 1.86 -0.63
H -1.43 -0.90 1.20
H -1.11 0.47 2.30
H 1.13 0.47 1.48
H 0.55 0.42 -1.08
H 0.78 -1.70 -2.14
H 2.36 -1.79 -1.71
H 3.57 -0.29 -0.09

Saddle point (Å), 32 kcal/mol above the start
C -2.58 0.30 0.09
O -1.18 0.43 0.20
C -0.70 -0.19 1.38
N 0.70 -0.03 1.56
O 1.39 -0.66 0.49
C 1.63 0.34 -0.93
N 1.35 -0.34 -2.07
S 3.34 0.61 -0.52
H -3.08 0.78 0.94
H -2.88 -0.75 0.06
H -2.88 0.79 -0.83
H -0.92 -1.26 1.36
H -1.18 0.26 2.26
H 0.96 0.96 1.54
H 0.90 1.10 -0.70
H 0.39 -0.57 -2.24
H 2.03 -1.03 -2.35
H 2.60 -0.34 0.54

Product (Å), -6 kcal/mol from the start
C -2.35 0.18 -0.25
O -0.99 -0.01 0.09
C -0.85 -0.67 1.34
N 0.52 -0.93 1.65
O 1.04 -1.82 0.65
C 1.85 1.80 -1.39
N 1.61 0.50 -1.20
S 3.30 2.47 -1.79
H -2.84 0.82 0.48
H -2.88 -0.77 -0.30
H -2.37 0.66 -1.22
H -1.39 -1.61 1.32
H -1.24 -0.03 2.13
H 1.05 -0.07 1.53
H 0.97 2.42 -1.24
H 0.70 0.17 -0.93
H 2.36 -0.16 -1.30
H 1.41 -2.53 1.18

Changing bonds at start, saddle and product (Å; atoms numbered as listed): O5–C6 1.43, 1.75, 4.23; S8–H18 1.34, 1.60, 6.11; O5–H18 2.77, 1.25, 0.96


CC1=NN(CP)C(S)N1 → Cc1ncn(CP)n1.S (loss of hydrogen sulfide)

Start (Å)
C -2.46 -0.77 1.20
C -1.30 -0.04 0.64
N -0.08 -0.39 0.76
N 0.68 0.64 0.17
C 1.97 0.21 -0.31
P 2.99 -0.41 1.12
C -0.20 1.36 -0.72
S -0.27 0.75 -2.50
N -1.45 1.18 -0.03
H -3.16 -1.06 0.42
H -2.10 -1.66 1.70
H -2.99 -0.15 1.92
H 1.88 -0.53 -1.11
H 2.48 1.08 -0.71
H 4.13 -0.69 0.33
H 2.54 -1.75 1.10
H 0.10 2.40 -0.83
H -0.59 -0.51 -2.17
H -2.28 1.31 -0.59

Saddle point (Å), 17 kcal/mol above the start
C -2.55 -1.00 0.91
C -1.30 -0.31 0.51
N -0.11 -0.84 0.50
N 0.70 0.15 -0.00
C 2.11 -0.09 -0.18
P 3.06 0.31 1.37
C 0.01 1.22 -0.33
S -1.11 1.68 -2.83
N -1.26 0.99 0.06
H -3.25 -1.02 0.08
H -2.31 -2.01 1.21
H -3.02 -0.48 1.74
H 2.23 -1.13 -0.50
H 2.45 0.56 -0.99
H 4.31 -0.11 0.86
H 2.82 -0.91 2.03
H 0.41 2.14 -0.70
H -1.30 0.35 -2.89
H -1.99 1.47 -0.46

Product (Å), -15 kcal/mol from the start
C -2.21 -0.77 0.95
C -0.94 -0.25 0.39
N 0.24 -0.79 0.66
N 1.10 -0.01 -0.05
C 2.52 -0.27 -0.00
P 3.15 -0.13 1.75
C 0.41 0.94 -0.69
S -3.63 2.19 -2.18
N -0.88 0.82 -0.45
H -2.92 -0.99 0.15
H -2.02 -1.68 1.52
H -2.66 -0.03 1.61
H 2.72 -1.24 -0.44
H 3.01 0.50 -0.60
H 4.48 -0.45 1.41
H 2.83 -1.44 2.15
H 0.88 1.68 -1.32
H -3.59 1.14 -3.00
H -2.58 1.75 -1.47

Bond lengths, start to saddle to product (Å; atoms in order): C7–S8 1.88, 2.77, 4.49; N9–H19 1.01, 1.02, 2.19; S8–H19 2.83, 2.54, 1.35